[3,3] sigmatropic shift, calculated (gas phase, no zero-point energy; closed-shell steps only; machine-learned potential, ±0.7 kcal/mol)

(reaction energy, barrier; kcal/mol)
- CC1C(=O)N1N=C=O → C/C=C1\N=NC(=O)O1: -34, 13
- CCC#CCSN=N → C=C=C(CC)NN=S: -2, 34
- C=NOC(O)(O)N=C=C(C)S → C/C(S)=C(/CN=O)N=C(O)O: -13, 34
- CCC(C#CO)OC(=O)CCl → CCC=C=C(O)OC(=O)CCl: -7, 36
- C=C=C(C)C(C)(C=O)CCl → CC#CCO/C=C(\C)CCl: 19, 50
- C#CCC(C)(N)C(=O)OOC → C=C=CO/C(OOC)=C(/C)N: 33, 61